Computed reactions, easiest found (gas phase, electronic energies; reactants and products apart; closed-shell steps only; from a machine-learned potential)

product, reaction energy, barrier (kcal/mol)

**CCOC1=CN1.N/C=C\C1=CN1**
CCO[C@H]1N[C@@H]1[C@]1(/C=C\N)C=N1	-90.2 ± 0.8	9.1 ± 0.8

**CCOCC(C)C=C=C(C)N**
C=C(C)C=C=C(C)N.CCO	11.0 ± 0.8	74.0 ± 0.8
C=C([NH3+])/[C-]=C/C(C)COCC	59.7 ± 0.8	76.6 ± 0.8

**C=NC1(C)C=C1[C]O**
C#C/C(O)=C(/C)N=C	-58.4 ± 0.6	21.5 ± 0.7

**C[C@]1(S)CC[C@@H]2C(=O)[C@@]21CF**
CC1(S)CCC=C1CF.[C-]#[O+]	-17.3 ± 0.8	45.4 ± 2.1
C=C1CC[C@@H]2C(=O)[C@]12CF.S	21.6 ± 0.8	62.5 ± 0.8

**CC1=C(F)OCP1C**
C=P(C)=C(C)C(=O)F	9.1 ± 0.6	36.0 ± 0.6
CC1C(F)=[O+][CH-]P1C	48.7 ± 2.1	66.2 ± 0.6
C=PCO/C(F)=C\C	29.6 ± 0.6	75.0 ± 0.6
CC1=P(C)=COC1F	51.9 ± 2.1	85.8 ± 0.6

**NC[C@H]1[C@H]2[C@H](C(=O)O)N21**
NC/C=N/C=C/C(=O)O	-33.6 ± 0.6	31.0 ± 2.1

**C/C=C(N)/C(C)=C(/O)[SiH2]O**
C.C/C=C(\N)C(=C=O)[SiH2]O	6.1 ± 0.7	81.8 ± 0.7
C=C/C(N)=C(\C)C(O)[SiH2]O	11.1 ± 0.7	85.6 ± 0.7

**O=NSC1CC=NC1**
N=O.S=C1CC=NC1	27.7 ± 0.6	38.8 ± 0.7
C1=N[C@H]2C[C@@H]1SNO2	-1.0 ± 0.6	43.5 ± 0.6
C1=CCN=C1.ON=S	22.6 ± 0.6	49.3 ± 0.6
C1=CN=CC1.ON=S	24.4 ± 0.6	49.7 ± 0.6
O=NC/C=N\CC=S	29.5 ± 0.6	60.9 ± 0.6
C=NC(CC=S)N=O	27.3 ± 0.6	62.0 ± 0.6
O=NC1CC=NCS1	5.9 ± 0.6	69.3 ± 0.6
[C-]#[N+]CC(C)SN=O	15.3 ± 0.6	79.9 ± 0.6

**CC1(ON)CCC1**
CC(=O)CCCN	-52.8 ± 0.5	58.0 ± 2.1
CC1=CCC1.NO	23.0 ± 0.5	69.5 ± 0.5

**COC1(CN)CCC1**
CO.NC=C1CCC1	17.9 ± 0.6	72.3 ± 0.6

**NC(=O)CCF.S=C1CCC1**
N=C(CCF)OSC1CCC1	13.3 ± 0.8	48.6 ± 0.8
NC(=S)CCCC(=O)CCF	-29.8 ± 0.8	55.2 ± 0.8
CCCC(=S)NC(=O)CCF	-26.2 ± 0.8	79.0 ± 0.8
O=C(CCF)NCCCC=S	-19.9 ± 0.8	85.2 ± 2.1

**BN(C)C(N)NC**
CN1[BH2-][NH+](C)C1N	7.5 ± 0.5	20.2 ± 0.5
BN(C)C=N.CN	9.2 ± 0.5	55.9 ± 0.5
BN(C)/C=N/C.N	5.6 ± 0.5	57.6 ± 0.5
[BH2-]=NC(N)[NH+](C)C	32.2 ± 0.5	84.0 ± 0.5